Isomers, calculated energies in kcal/mol (gas phase, electronic energies; best shapes found; machine-learned potential, ±0.6 kcal/mol)

isomer,energy
CC1=CC(Cl)=COC1,0
C=C1C=C(Cl)COC1,1
C=C(Cl)CC(=C)C=O,2